[R]COC(=O)OC with methylamine: calculated barriers against R (electronic energies, gas phase; reactants and products apart; lowest routes found; ±0.8 kcal/mol)

R = vinyl: C=CCOC(=O)OC.CN → C=CCOC(=O)NC.CO

R,barrier / kcal/mol,reaction energy / kcal/mol
methoxymethyl,42.3,-3.9
cyano,38.1,-5.1
vinyl,43.7,-4.1
carboxy,37.6,-3.8
difluoromethyl,38.2,-5.0
4-fluorophenyl,40.5,-4.2